Lowest calculated barriers found (gas phase, electronic energies; products apart; machine-learned potential)

reactant: C=NC1C=C(F)OC1
product: C#N.FC1C=CCO1
reaction energy: -2.0 ± 0.6 kcal/mol
barrier: 50.0 ± 0.6 kcal/mol

reactant: C=NC1C=C(F)OC1
product: C=N[C@@H]1C[C@@H]1C(=O)F
reaction energy: -11.2 ± 0.6 kcal/mol
barrier: 50.7 ± 0.6 kcal/mol

reactant: C=NC1C=C(F)OC1
product: C=N/C(C)=C/C(=O)F
reaction energy: -23.9 ± 0.6 kcal/mol
barrier: 56.2 ± 0.6 kcal/mol

reactant: C=NC1C=C(F)OC1
product: C=NC/C=C\C(=O)F
reaction energy: -16.1 ± 0.6 kcal/mol
barrier: 66.2 ± 0.6 kcal/mol

reactant: C=NC1C=C(F)OC1
product: C=NC1[CH-][O+]=C(F)C1
reaction energy: 49.0 ± 2.1 kcal/mol
barrier: 72.9 ± 0.6 kcal/mol

reactant: C=NC1C=C(F)OC1
product: F[C@@]12C=N[C@@H](CO1)C2
reaction energy: -12.1 ± 0.6 kcal/mol
barrier: 81.9 ± 2.1 kcal/mol

---

reactant: CC1=C2CCCC1(C)O2
product: CC1=C(C)C(=O)CCC1
reaction energy: -66.7 ± 0.4 kcal/mol
barrier: 21.8 ± 0.4 kcal/mol